Calculated reactions (gas phase, no zero-point energy; closed-shell steps only; from a machine-learned potential)

# CN1C(=O)C1(S)C#CC(=S)Cl
* C/N=C(/O)C(=S)C#CC(=S)Cl, activation energy 71 ± 9 kJ/mol
* C=NC(=O)C(S)=C=CC(=S)Cl, activation energy 107 ± 3 kJ/mol


# CC[C@]1(S)C[C@H](C)C1
* C=C(S)CC.C=CC, activation energy 263 ± 9 kJ/mol
* CCC(=S)CC(C)C, activation energy 272 ± 2 kJ/mol
* CC=C1CC(C)C1.S, activation energy 284 ± 2 kJ/mol
* CCC1=CC(C)C1.S, activation energy 293 ± 2 kJ/mol
* CC.CC1CC(=S)C1, activation energy 332 ± 2 kJ/mol
* CC[C@@]1(C)C[C@H](C)S1, activation energy 362 ± 2 kJ/mol
* C=CCC(C)(S)CC, activation energy 411 ± 2 kJ/mol


# CC(C)(O)/C(P)=C/S
* CC(C)(O)C(=P)C=S.[H][H], activation energy 183 ± 2 kJ/mol
* CC(C)(O)[C@@H]1P[C@@H]1S, activation energy 198 ± 9 kJ/mol
* CC(C)(O)C(P)C=S, activation energy 246 ± 2 kJ/mol
* CC(C)=C(P)C=S.O, activation energy 267 ± 2 kJ/mol
* C=C(C)/C(P)=C/S.O, activation energy 297 ± 2 kJ/mol
* CC(C)=O.P/C=C\S, activation energy 332 ± 2 kJ/mol
* C.CC(=O)/C(P)=C/S, activation energy 352 ± 2 kJ/mol


# CC(C)OC(=S)SCN
* C=N.CC(C)OC(=S)S, activation energy 136 ± 3 kJ/mol
* C=CC.NCSC(=O)S, activation energy 188 ± 3 kJ/mol
* CC(C)SC(=O)SCN, activation energy 211 ± 3 kJ/mol
* CC(C)O.S=C1NCS1, activation energy 268 ± 3 kJ/mol
* C=CC.NCSC(O)=S, activation energy 272 ± 3 kJ/mol


# C/N=C/C(F)=C=S
* CN=C=C(F)C=S, activation energy 180 ± 2 kJ/mol
* C=NC1C(F)=C1S, activation energy 226 ± 2 kJ/mol
* CN=C=C=C=S.F, activation energy 333 ± 2 kJ/mol


# O[C@@H]1N[C@]1(O)/N=C\F
* NC(O)C(=O)/N=C\F, activation energy 171 ± 2 kJ/mol
* NC(O)(C=O)/N=C\F, activation energy 182 ± 2 kJ/mol
* O=CN/C(O)=[NH+]/[CH-]F, activation energy 193 ± 2 kJ/mol


# CCC/C(C)=C1\CC1F
* C=C(CF)C(=C)CCC, activation energy 237 ± 9 kJ/mol
* C=C(CCC)C1=CC1.F, activation energy 296 ± 3 kJ/mol
* C[C@@H]1CCC[C@]12C[C@@H]2F, activation energy 426 ± 3 kJ/mol


# C=C1CC=C(SC)NC1
* C=C1[CH-][NH+]=C(SC)CC1, activation energy 205 ± 3 kJ/mol
* C=C1CC=C([SH+]C)[N-]C1, activation energy 262 ± 3 kJ/mol
* C=C1CN[C@@]2(SC)C[C@@H]12, activation energy 269 ± 3 kJ/mol
* C=C1CNC(=S)C(C)C1, activation energy 301 ± 9 kJ/mol
* CSC1=CCC2(C)CN12, activation energy 312 ± 3 kJ/mol
* C=C=C.C=CC(=N)SC, activation energy 313 ± 3 kJ/mol
* CSC1=NC[C@@]2(C)C[C@@H]12, activation energy 318 ± 3 kJ/mol
* CS[C@@]12C[C@@]3(CN1)C[C@@H]32, activation energy 322 ± 9 kJ/mol